Lowest calculated barriers found (gas phase, electronic energies; products apart; from a machine-learned potential, ±2 kcal/mol)

Reactant: CC1N[N+]([S-])=[Si]1C
Product: CC=N.C[Si]#[N+][S-]
Reaction energy: 2 kcal/mol
Barrier: 32 kcal/mol

Reactant: CC1N[N+]([S-])=[Si]1C
Product: CC1=[Si](C)N(S)N1
Reaction energy: 6 kcal/mol
Barrier: 47 kcal/mol

Reactant: CC1N[N+]([S-])=[Si]1C
Product: C[C@@H]1N(N=S)[Si@H]1C
Reaction energy: -2 kcal/mol
Barrier: 47 kcal/mol